Lowest calculated barriers found (electronic energies, gas phase; reactants and products apart; closed-shell steps only; from a machine-learned potential)

reaction, barrier, reaction energy (eV)
CS(=O)(=O)CN>>C=N.CS(=O)O  1.64 ± 0.02  +1.26 ± 0.02
CS(=O)(=O)CN>>C=S(=O)(O)CN  2.71 ± 0.02  +1.97 ± 0.02
CS(=O)(=O)CN>>CS(=O)(O)=CN  2.76 ± 0.02  +2.17 ± 0.02
C=[O+][O-].NCF>>OOCNCF  -0.04 ± 0.02  -2.25 ± 0.02
C=[O+][O-].NCF>>C=N.OOCF  0.08 ± 0.02  -1.22 ± 0.02
C=[O+][O-].NCF>>NC(F)COO  1.25 ± 0.02  -2.37 ± 0.02
C#CCN.C#[N+][O-]>>NCc1ccno1  0.53 ± 0.02  -3.53 ± 0.02
C#CCN.C#[N+][O-]>>C=C=CN.[C-]#[N+]O  2.34 ± 0.02  +0.51 ± 0.02
C#CCN.C#[N+][O-]>>N/C=C/CC#[N+][O-]  2.99 ± 0.02  -1.95 ± 0.02
CCC(Cl)=C=O.CC[C@@H]1C[C@@H]1Br>>CC[C@@H]1C[C@@]1(Br)C(=O)[C@@H](Cl)CC  2.49 ± 0.04  -1.59 ± 0.04
CCC(Cl)=C=O.CC[C@@H]1C[C@@H]1Br>>CC[C@H]1[C@@H](Br)[C@@H]1C(=O)[C@H](Cl)CC  2.49 ± 0.04  -1.69 ± 0.04
C=CN(C)C.NCCCl>>CC(NCCCl)N(C)C  2.13 ± 0.03  -0.69 ± 0.03
C=CN(C)C.NCCCl>>CN(C)CCNCCCl  2.70 ± 0.03  -0.51 ± 0.03
C=CN(C)C.NCCCl>>C[C@@H]([C@H](Cl)CN)N(C)C  2.77 ± 0.03  -0.78 ± 0.03
C=CN(C)C.NCCCl>>C=CN(C)CCl.CCN  2.97 ± 0.03  -0.17 ± 0.03
C=CN(C)C.NCCCl>>CN(C)CCC(Cl)CN  3.98 ± 0.03  -0.86 ± 0.03
C=N/C=C(/Br)N=O>>[O-][N+]1=C(Br)C=NC1  0.25 ± 0.02  -1.16 ± 0.02
C=N/C=C(/Br)N=O>>C=NC(Br)C#[N+][O-]  1.54 ± 0.02  -0.11 ± 0.02
C=N/C=C(/Br)N=O>>BrC1=NON2CC12  2.27 ± 0.02  +0.62 ± 0.02
C=N/C=C(/Br)N=O>>C#[N+][CH-]C(Br)N=O  2.51 ± 0.02  +1.30 ± 0.02